Loss of acetylene: 6 computed examples (gas phase, electronic energies; products apart; closed-shell steps only; ±0.5 kcal/mol)

(barrier, reaction energy; kcal/mol)
C=CN(C)C=C=CO | C#C.C/N=C\C=C/O | 73.6 | 22.4
C=COC(O)=C=C(C)C | C#C.CC(C)=CC(=O)O | 47.4 | -14.1
C=CC(=N)/C(Br)=C\CC | C#C.CCCC(Br)=C=N | 80.2 | 50.5
C=CC(=C)C#CN | C#C.C=C=C=CN | 76.0 | 47.4
C=CC(C)(C)C(=C)N=C | C#C.C=NC(C)=C(C)C | 68.6 | 35.9
C#CC(C)(N)C#N | C#C.CC(=N)C#N | 78.2 | 17.5